Isomers, calculated energies in kcal/mol (electronic energies, gas phase; best shapes found; machine-learned potential, ±0.6 kcal/mol)

| isomer | energy |
|---|---|
| NC(=O)[C@@H]1CC[C@@H](N)CC1 | 0.0 |
| N=C(O)[C@@H]1CC[C@@H](N)CC1 | 11.8 |
| CCC(CCC=N)C(N)=O | 17.3 |

| isomer | energy |
|---|---|
| C/C(C=N)=C(/C)CCl | 0.0 |
| C=C(CN)C(=C)CCl | 8.5 |
| C=C(CCl)C1(C)CN1 | 17.0 |
| C=[NH+][C-](C)C(=C)CCl | 31.3 |

| isomer | energy |
|---|---|
| C[C@H]1O[C@@]12C=NC2=O | 0.0 |
| C=COC1=CNC1=O | 3.9 |
| C=COC(=C=O)C=N | 4.0 |
| C=COC12CN1C2=O | 17.7 |
| C=COC1=CN=C1O | 35.8 |

| isomer | energy |
|---|---|
| N#CC(=N)C1COCOC1 | 0.0 |
| N#CC(N)=C1COCOC1 | 0.3 |
| C=C(COCO)C(=N)C#N | 7.3 |
| [NH+]#CC([NH-])=C1COCOC1 | 68.1 |

| isomer | energy |
|---|---|
| C[BH-](O)C(=N)C=[NH2+] | 0.0 |
| CB/C(CN)=N\O | 28.6 |
| CB/C(=C\N)NO | 29.8 |

| isomer | energy |
|---|---|
| CC/C(=N\S)c1ccc(O)o1 | 0.0 |
| CC/C(=N\S)C(=O)CC=C=O | 10.7 |
| CC/C(=N\S)C(=O)CC#CO | 41.1 |
| CC/C(=N\S)C1C=C=C(O)O1 | 52.0 |